Calculated reaction path (electronic energies, gas phase; from a machine-learned potential, ±3 kJ/mol)

C=C=C(C[SiH2]C)OC → C=C[C-](C[SiH2]C)[O+]=C ([1,4] hydrogen shift)

Start (Å)
C 1.431 -2.812 -0.073
C 0.779 -1.737 0.296
C 0.166 -0.626 0.641
C 0.627 0.747 0.269
Si -0.346 1.459 -1.176
C 0.173 3.223 -1.495
O -1.002 -0.584 1.353
C -1.544 -1.850 1.684
H 1.234 -3.294 -1.023
H 2.189 -3.260 0.559
H 0.524 1.398 1.139
H 1.682 0.721 -0.006
H -1.794 1.398 -0.892
H -0.070 0.627 -2.368
H -0.067 3.859 -0.642
H -0.337 3.627 -2.369
H 1.247 3.288 -1.672
H -2.441 -1.656 2.263
H -1.794 -2.409 0.781
H -0.835 -2.432 2.274

Saddle point (Å), 183 kJ/mol above the start
C 1.128 -2.600 -0.338
C 0.102 -1.885 0.162
C -0.060 -0.643 0.734
C 0.578 0.646 0.371
Si -0.222 1.413 -1.159
C 0.397 3.154 -1.405
O -1.127 -0.559 1.541
C -1.595 -1.822 1.847
H 0.958 -3.406 -1.037
H 2.146 -2.438 -0.008
H 0.484 1.341 1.206
H 1.639 0.494 0.175
H -1.687 1.406 -0.969
H 0.108 0.573 -2.329
H 0.133 3.781 -0.552
H -0.041 3.600 -2.297
H 1.480 3.174 -1.516
H -2.638 -1.791 2.131
H -1.027 -2.357 0.496
H -0.937 -2.396 2.487

Product (Å), +122 kJ/mol from the start
C 1.301 -2.197 -0.550
C 0.196 -2.012 0.222
C -0.208 -0.779 0.771
C 0.442 0.532 0.495
Si -0.206 1.342 -1.079
C 0.631 2.982 -1.379
O -1.281 -0.675 1.555
C -2.059 -1.644 2.018
H 1.526 -3.171 -0.955
H 1.980 -1.391 -0.786
H 0.263 1.204 1.336
H 1.523 0.403 0.418
H -1.664 1.529 -0.931
H 0.033 0.436 -2.222
H 0.487 3.656 -0.534
H 0.229 3.467 -2.267
H 1.703 2.849 -1.526
H -2.853 -1.294 2.650
H -0.434 -2.871 0.411
H -1.787 -2.676 1.895

Changing bonds at start, saddle and product (Å; atoms numbered as listed): C8-H19 1.09, 1.56, 2.59; C2-H19 2.70, 1.27, 1.08


CC(C)S[C@H](N)[C@@H](O)CO → CC(C)SCN.O=CCO

Start (Å)
C -1.614 2.297 1.748
C -1.088 0.946 1.288
C -2.220 0.021 0.869
S 0.075 1.254 -0.080
C 0.970 -0.328 -0.115
N 2.042 -0.446 0.864
C 1.554 -0.524 -1.518
O 2.466 -1.605 -1.496
C 0.495 -0.882 -2.544
O -0.148 -2.095 -2.204
H -2.130 2.802 0.931
H -0.807 2.941 2.093
H -2.326 2.160 2.562
H -0.511 0.494 2.098
H -1.854 -0.928 0.482
H -2.868 -0.185 1.722
H -2.814 0.493 0.088
H 0.260 -1.135 0.062
H 1.677 -0.660 1.780
H 2.543 0.431 0.937
H 2.062 0.399 -1.830
H 2.835 -1.608 -0.601
H -0.271 -0.111 -2.588
H 0.977 -0.958 -3.522
H 0.559 -2.733 -2.066

Saddle point (Å), 384 kJ/mol above the start
C -1.658 2.635 1.700
C -1.081 1.267 1.372
C -2.145 0.311 0.864
S 0.247 1.515 0.134
C 1.062 0.001 0.012
N 2.087 -0.245 1.298
C 1.877 -1.470 -2.513
O 2.466 -2.387 -1.985
C 0.389 -1.507 -2.708
O -0.184 -2.589 -2.027
H -2.078 3.092 0.804
H -0.896 3.305 2.097
H -2.457 2.543 2.436
H -0.606 0.850 2.265
H -1.721 -0.651 0.578
H -2.897 0.134 1.635
H -2.641 0.735 -0.010
H 0.445 -0.890 -0.023
H 2.017 -1.155 1.725
H 2.094 0.541 1.930
H 2.409 -0.594 -2.909
H 2.411 -0.111 0.204
H -0.036 -0.565 -2.356
H 0.204 -1.572 -3.789
H 0.560 -3.154 -1.776

Product (Å), +65 kJ/mol from the start
C -1.706 2.355 1.443
C -0.959 1.043 1.253
C -1.804 0.026 0.500
S 0.600 1.418 0.394
C 1.548 -0.111 0.718
N 2.002 -0.330 2.068
C 1.455 -1.233 -3.113
O 2.235 -2.131 -2.898
C 0.120 -1.169 -2.434
O -0.057 -2.245 -1.554
H -1.928 2.809 0.476
H -1.120 3.063 2.026
H -2.651 2.175 1.955
H -0.691 0.647 2.234
H -1.268 -0.900 0.305
H -2.699 -0.215 1.078
H -2.121 0.444 -0.456
H 0.960 -0.965 0.389
H 1.223 -0.492 2.691
H 2.498 0.481 2.412
H 1.693 -0.422 -3.818
H 2.411 -0.029 0.056
H 0.059 -0.215 -1.898
H -0.655 -1.159 -3.208
H 0.725 -2.804 -1.660

Bond lengths, start to saddle to product (Å; atoms in order): C5-C7 1.53, 3.03, 3.99; O8-H22 0.97, 3.16, 3.63; C5-H22 2.31, 1.37, 1.09


C=C1OC[C@@H](S)[C@](N)([SiH3])C1=C → C=C1[C@]2(C)OC[C@@H](S2)[C@]1(N)[SiH3]

Start (Å)
C -2.276 -0.656 -1.780
C -1.450 -0.141 -0.861
O -2.039 0.395 0.257
C -1.276 0.582 1.440
C -0.055 -0.311 1.497
S -0.501 -2.073 1.674
C 0.850 -0.023 0.288
N 2.040 -0.870 0.199
Si 1.573 1.745 0.318
C 0.029 -0.146 -0.984
C 0.629 -0.250 -2.177
H -1.893 -1.102 -2.681
H -3.343 -0.619 -1.623
H -0.967 1.629 1.500
H -1.949 0.369 2.268
H 0.488 -0.091 2.419
H -1.334 -2.128 0.627
H 1.748 -1.840 0.119
H 2.580 -0.801 1.054
H 2.314 1.912 1.591
H 0.523 2.779 0.240
H 2.487 1.882 -0.825
H 1.706 -0.315 -2.236
H 0.060 -0.273 -3.094

Saddle point (Å), 160 kJ/mol above the start
C -2.117 -1.213 -1.383
C -1.407 -0.152 -0.793
O -2.020 0.449 0.181
C -1.262 0.689 1.414
C -0.094 -0.268 1.466
S -0.674 -2.015 1.375
C 0.870 0.069 0.304
N 2.003 -0.854 0.188
Si 1.669 1.795 0.393
C 0.045 -0.042 -0.965
C 0.562 -0.114 -2.198
H -1.713 -1.666 -2.277
H -3.191 -1.210 -1.254
H -0.979 1.742 1.423
H -1.983 0.480 2.197
H 0.424 -0.118 2.418
H -1.636 -1.827 -0.373
H 1.610 -1.794 0.275
H 2.608 -0.739 0.996
H 2.448 1.886 1.646
H 0.657 2.872 0.375
H 2.557 1.961 -0.772
H 1.633 -0.068 -2.336
H -0.070 -0.207 -3.070

Product (Å), -65 kJ/mol from the start
C -2.197 -1.322 -1.325
C -1.263 -0.677 -0.345
O -1.866 0.514 0.159
C -1.224 0.882 1.387
C -0.062 -0.087 1.556
S -0.884 -1.674 1.159
C 0.957 0.084 0.400
N 2.142 -0.772 0.512
Si 1.671 1.828 0.158
C 0.134 -0.339 -0.811
C 0.588 -0.461 -2.056
H -2.369 -0.645 -2.161
H -3.149 -1.525 -0.841
H -0.896 1.919 1.309
H -1.939 0.788 2.204
H 0.385 -0.076 2.547
H -1.776 -2.251 -1.702
H 1.849 -1.744 0.539
H 2.637 -0.579 1.376
H 2.469 2.162 1.361
H 0.624 2.852 -0.020
H 2.546 1.813 -1.024
H 1.618 -0.238 -2.293
H -0.053 -0.799 -2.857

Bond lengths, start to saddle to product (Å; atoms in order): S6-H17 1.34, 2.00, 3.05; C1-H17 2.97, 1.28, 1.09; C2-S6 3.33, 2.95, 1.85